Computed reactions, easiest found (gas phase, no zero-point energy; products apart; closed-shell steps only; ±0.7 kcal/mol)

Reactions of CC[C@H](Cl)[C@@](S)(CC)OC
* CCC(=S)C(Cl)CC.CO, barrier 37.4 kcal/mol, reaction energy 13.9 kcal/mol
* CC/C(Cl)=C(\CC)OC.S, barrier 66.0 kcal/mol, reaction energy 21.1 kcal/mol
* C/C=C(\S)C(Cl)CC.CO, barrier 66.9 kcal/mol, reaction energy 15.4 kcal/mol
* CC/C(S)=C(\Cl)CC.CO, barrier 71.2 kcal/mol, reaction energy 14.8 kcal/mol
* CCC(=S)OC.CCCCl, barrier 78.7 kcal/mol, reaction energy 5.7 kcal/mol
* CC.CCC(Cl)C(=S)OC, barrier 81.6 kcal/mol, reaction energy 7.5 kcal/mol
* CC[C@H](Cl)[C@@H](OC)[C@@H](C)S, barrier 90.9 kcal/mol, reaction energy 0.8 kcal/mol

Reactions of C/N=C1\NCC1(Cl)CO
* C/N=C1\NC=C1CO.Cl, barrier 62.0 kcal/mol, reaction energy 28.9 kcal/mol
* C=C(Cl)CO.CN=C=N, barrier 63.3 kcal/mol, reaction energy 16.6 kcal/mol